Lowest calculated barriers found (gas phase, electronic energies; reactants and products apart; closed-shell steps only; machine-learned potential, ±2 kJ/mol)

Reactant: NCCN1NCC1S
Product: NCC[NH+]1NCC1[S-]
Barrier: 121 kJ/mol
Reaction energy: 47 kJ/mol

Reactant: NCCN1NCC1S
Product: NCCN1[NH2+]CC1[S-]
Barrier: 160 kJ/mol
Reaction energy: 111 kJ/mol

Reactant: NCCN1NCC1S
Product: CNN(C=S)CCN
Barrier: 313 kJ/mol
Reaction energy: -79 kJ/mol

Reactant: CC1C(N)=C(N)C1(C)C
Product: C/C=C(\N)C(N)=C(C)C
Barrier: 139 kJ/mol
Reaction energy: -28 kJ/mol

Reactant: CC1C(N)=C(N)C1(C)C
Product: CC(C)C(C)C(N)=C=N
Barrier: 383 kJ/mol
Reaction energy: 38 kJ/mol

Reactant: CC1C(N)=C(N)C1(C)C
Product: CCC(C)(C)C(N)=C=N
Barrier: 390 kJ/mol
Reaction energy: 33 kJ/mol

Reactant: C=CC(Br)N=C.CCSC(Cl)Cl
Product: C=NC(Br)CCC(Cl)(Cl)SCC
Barrier: 319 kJ/mol
Reaction energy: -122 kJ/mol

Reactant: C=CC(Br)N=C.CCSC(Cl)Cl
Product: C=N[C@H](Br)[C@@H](C)C(Cl)(Cl)SCC
Barrier: 324 kJ/mol
Reaction energy: -93 kJ/mol

Reactant: SC1(CBr)CCNO1
Product: ONCCC(=S)CBr
Barrier: 143 kJ/mol
Reaction energy: 49 kJ/mol

Reactant: SC1(CBr)CCNO1
Product: BrCC1=CCNO1.S
Barrier: 227 kJ/mol
Reaction energy: 94 kJ/mol

Reactant: SC1(CBr)CCNO1
Product: Br/C=C1/CCNO1.S
Barrier: 253 kJ/mol
Reaction energy: 100 kJ/mol

Reactant: SC1(CBr)CCNO1
Product: CBr.S=C1CCNO1
Barrier: 356 kJ/mol
Reaction energy: 55 kJ/mol